Lowest calculated barriers found (gas phase, no zero-point energy; products apart; closed-shell steps only)

Start: C/C(O)=C(\C)CSC=O
1. C=C(C)C(C)=O.O=CS; barrier 1.49 ± 0.03 eV, reaction energy 0.71 ± 0.03 eV
2. C=C(C)C(C)O.O=C=S; barrier 1.98 ± 0.03 eV, reaction energy -0.12 ± 0.03 eV
3. C=C1CS[C@@H](O)[C@]1(C)O; barrier 2.31 ± 0.03 eV, reaction energy 0.20 ± 0.03 eV
4. CC(=O)C1(C)CSCO1; barrier 2.49 ± 0.03 eV, reaction energy 0.00 ± 0.03 eV
5. C/C(O)=C(\C)CS.[C-]#[O+]; barrier 2.80 ± 0.03 eV, reaction energy 0.45 ± 0.03 eV
6. CC(=O)C(C)CSC=O; barrier 2.88 ± 0.03 eV, reaction energy -0.31 ± 0.03 eV

Start: C=NC#CC(Cl)P(C)N
1. C=NC=C=CCl.CP=N; barrier 1.80 ± 0.03 eV, reaction energy 1.43 ± 0.03 eV
2. CCN=C=C=CP=N.Cl; barrier 3.38 ± 0.04 eV, reaction energy 1.07 ± 0.03 eV

Start: CCCC(=O)OC(=O)C[N+](=O)[O-]
1. C=[N+]([O-])OC(=O)CCC.O=C=O; barrier 1.73 ± 0.04 eV, reaction energy -0.07 ± 0.04 eV
2. C=[N+]([O-])OC(=O)OC(=O)CCC; barrier 2.51 ± 0.04 eV, reaction energy 0.61 ± 0.04 eV
3. CCCC(=O)OC(=O)/C=[N+](/[O-])O; barrier 2.51 ± 0.04 eV, reaction energy 0.22 ± 0.04 eV
4. CCCC(=O)OC(=O)CON=O; barrier 2.92 ± 0.04 eV, reaction energy -0.02 ± 0.04 eV
5. CCCC(=O)OCC(=O)[N+](=O)[O-]; barrier 2.93 ± 0.04 eV, reaction energy 0.32 ± 0.04 eV

Start: O=C1CNN/C1=C/Cl
1. O=C1CNN=C1CCl; barrier 2.38 ± 0.02 eV, reaction energy -0.91 ± 0.02 eV
2. OC12CN1N/C2=C/Cl; barrier 3.81 ± 0.02 eV, reaction energy 1.55 ± 0.02 eV

Start: C=C(Cl)C(=N)SC
1. CSC1=C(Cl)CN1; barrier 2.19 ± 0.02 eV, reaction energy 0.99 ± 0.02 eV
2. C=S.CC(Cl)=C=N; barrier 2.48 ± 0.02 eV, reaction energy 1.87 ± 0.02 eV
3. CSCC(Cl)=C=N; barrier 2.67 ± 0.02 eV, reaction energy 0.78 ± 0.02 eV
4. C=C(Cl)C#N.CS; barrier 2.78 ± 0.02 eV, reaction energy 0.68 ± 0.02 eV
5. CSC1(Cl)CC1=N; barrier 3.65 ± 0.02 eV, reaction energy 1.18 ± 0.02 eV
6. C#CC(=N)SC.Cl; barrier 3.70 ± 0.02 eV, reaction energy 1.41 ± 0.02 eV

Start: CC1=CCN1O
1. C=C/C(C)=N/O; barrier 0.85 ± 0.02 eV, reaction energy -1.09 ± 0.02 eV
2. C=C/C(C)=N\O; barrier 2.00 ± 0.02 eV, reaction energy -1.07 ± 0.02 eV
3. CC1=NCC1O; barrier 2.18 ± 0.02 eV, reaction energy -1.64 ± 0.02 eV
4. CC1=CC=N1.O; barrier 2.31 ± 0.09 eV, reaction energy 0.37 ± 0.02 eV
5. C[C@@]1(O)[C@@H]2CN21; barrier 2.35 ± 0.09 eV, reaction energy -0.83 ± 0.02 eV
6. C/C=C/CN=O; barrier 2.61 ± 0.09 eV, reaction energy -0.16 ± 0.02 eV
7. CC1=[N+]([O-])CC1; barrier 2.79 ± 0.02 eV, reaction energy -0.49 ± 0.02 eV